Computed reactions and barriers (electronic energies, gas phase; reactants and products apart; ±0.03 eV)

CN(C#N)[C:1]#[N:2].N=CSC1=C[NH:3]1>>CN(C#N)[C:1](=[NH:2])[N:3]1C=C1SC=N
broken N3-H4; formed C1-N3, N2-H4
activation energy 1.27 eV, reaction energy -1.22 eV

N[CH:1]1C=C[O:2][O:3][C:4]1=O>>N/[CH:1]=C/C=[O:2].O=[C:4]=[O:3]
broken C1-C4, O2-O3
activation energy 0.28 eV, reaction energy -3.48 eV